Calculated reaction energies (electronic energies, gas phase; products apart; closed-shell steps only; from a machine-learned potential)

# OC/C=C/Cc1ccccc1
  O/C=C/[C@@H]1C[C@@]12C=CC=CC2   energy change 36.2 ± 0.5 kcal/mol
  OC[C@@H]1[C@@H]2C=C[C@H]3C(=C2)C[C@@H]13   energy change 64.7 ± 0.4 kcal/mol

* * *

# OC/C=C\OC(F)(F)F
  C=COC(F)(F)F.C=O   energy change 19.0 ± 0.6 kcal/mol

* * *

# OC/C=C/OC(F)(F)F
  O=CCCOC(F)(F)F   energy change -12.3 ± 0.6 kcal/mol
  FC(F)(F)OCC1CO1   energy change 10.7 ± 0.6 kcal/mol
  O=C(F)F.OC/C=C/F   energy change 11.5 ± 0.6 kcal/mol
  C=COC(F)(F)F.C=O   energy change 19.1 ± 0.6 kcal/mol
  C=C=COC(F)(F)F.O   energy change 27.0 ± 0.6 kcal/mol
  C#CCO.OC(F)(F)F   energy change 27.8 ± 0.6 kcal/mol
  O=CC(CO)C(F)(F)F   energy change -9.2 ± 0.6 kcal/mol
  O=C/C=C/OC(F)(F)F.[H][H]   energy change 21.7 ± 0.6 kcal/mol

* * *

# OC/C=C\C1CO1
  O/C=C/C=C\CO   energy change -18.2 ± 0.3 kcal/mol
  C=[O+][CH-]/C=C\CO   energy change 36.9 ± 0.3 kcal/mol
  CC(=O)/C=C\CO   energy change -31.0 ± 0.3 kcal/mol
  O/C=C\C=C\CO   energy change -19.1 ± 0.3 kcal/mol
  CO/C=C/C=C\O   energy change -12.7 ± 0.3 kcal/mol
  C1O[C@H]1C[C@@H]1CO1   energy change 8.8 ± 0.3 kcal/mol
  OCC=C=CCO   energy change -0.3 ± 0.3 kcal/mol
  C=C/C=C1/CO1.O   energy change 14.0 ± 0.3 kcal/mol

* * *

# OC/C=C\C(F)F
  F.O/C=C/C=C/F   energy change 11.2 ± 0.5 kcal/mol
  FC(F)CC1CO1   energy change 6.4 ± 0.5 kcal/mol
  C=C=CC(F)F.O   energy change 20.7 ± 0.5 kcal/mol
  F.OCC=C=CF   energy change 33.8 ± 0.5 kcal/mol
  C=CC=C(F)F.O   energy change 10.5 ± 0.5 kcal/mol
  C=CC(F)F.C=O   energy change 18.2 ± 0.5 kcal/mol
  O=C/C=C\C(F)F.[H][H]   energy change 24.5 ± 0.5 kcal/mol

* * *

# OC/C=C\c1ccc(Cl)cc1
  O/C=C\C=C1\C=CC(Cl)=CC1   energy change 20.4 ± 0.8 kcal/mol
  ClC1=CCC2(C=CCO2)C=C1   energy change 22.8 ± 0.8 kcal/mol
  Clc1ccc(CC2CO2)cc1   energy change 10.2 ± 0.8 kcal/mol
  C=Cc1ccc(Cl)cc1.C=O   energy change 18.0 ± 0.8 kcal/mol

* * *

# OC/C=C/c1ccc(C(F)(F)F)cc1
  C=Cc1ccc(C(F)(F)F)cc1.C=O   energy change 20.0 ± 1.0 kcal/mol

* * *

# OC/C=C/[SiH3]
  [SiH3]CC1CO1   energy change 10.3 ± 0.3 kcal/mol
  C=CC(O)[SiH3]   energy change 3.9 ± 0.4 kcal/mol
  O/C=C/C[SiH3]   energy change -3.3 ± 0.4 kcal/mol
  O/C=C/C=[SiH2].[H][H]   energy change 46.7 ± 0.4 kcal/mol
  C=C[SiH3].C=O   energy change 20.6 ± 0.3 kcal/mol
  O[C@@H]1C[C@H]1[SiH3]   energy change 6.0 ± 0.3 kcal/mol
  C=C=C[SiH3].O   energy change 19.3 ± 0.3 kcal/mol
  C=CC=[SiH2].O   energy change 26.1 ± 0.4 kcal/mol
  O=C/C=C/[SiH3].[H][H]   energy change 22.2 ± 0.3 kcal/mol
  OCC1=C[SiH2]1.[H][H]   energy change 48.8 ± 0.3 kcal/mol